Calculated barriers (electronic energies, gas phase; relative to separate molecules; closed-shell steps only; machine-learned potential)

**CP(Br)OCN.O=C1[C@H](O)[C@H]1O**

| product | barrier (kcal/mol) |
|---|---|
| Br.CP(OCN)O[C@H]1C(=O)[C@@H]1O | 26.7 ± 0.8 |

**C/C=C\P.C1=NC=NCC1**

| product | barrier (kcal/mol) |
|---|---|
| C/C=C\[PH2+]C1CC[N-]C=N1 | 17.9 ± 0.7 |
| C[C@H](C=P)[C@@H]1CCN=CN1 | 24.1 ± 0.7 |
| CC(C=P)N1CCC=NC1 | 27.8 ± 0.7 |
| CC(C=P)N1C=NCCC1 | 32.9 ± 0.7 |
| C=C[C@H](P)[C@@H]1CCN=CN1 | 32.9 ± 0.7 |
| CCC(P)C1N=CCC=N1 | 33.6 ± 0.7 |
| C=C[C@H](P)[C@H]1N=CCCN1 | 34.5 ± 0.7 |
| CCC(P)N1C=CCN=C1 | 39.0 ± 0.7 |
| C/C=C\PC1CCN=CN1 | 39.3 ± 0.7 |

**CN1NNC1=S.CNSC(=N)N**

| product | barrier (kcal/mol) |
|---|---|
| CNSC(=N)NC(=S)N(C)NN | 36.7 ± 0.8 |

**C=CC(C)(O)NC**

| product | barrier (kcal/mol) |
|---|---|
| C=CC(C)=O.CN | 37.1 ± 0.5 |
| C=C/C(C)=N/C.O | 47.0 ± 0.5 |
| C=C/C(C)=N\C.O | 47.5 ± 0.5 |
| C.C=CC(=O)NC | 70.3 ± 0.5 |
| C=C.CNC(C)=O | 70.5 ± 0.5 |

**O=C=NSC(O)(Br)CS**

| product | barrier (kcal/mol) |
|---|---|
| Br.O=C=NSC(=O)CS | 27.0 ± 0.6 |
| O=C(Br)CS.O=C=NS | 47.2 ± 0.7 |
| O=C=NSCC(O)(S)Br | 61.9 ± 0.6 |
| O=C=NS[C@H](O)[C@@H](S)Br | 65.4 ± 0.6 |
| O=C(Br)CS.O=CN=S | 71.2 ± 0.7 |

**CC1=NCNS1.CCC=C=N**

| product | barrier (kcal/mol) |
|---|---|
| CC[C@H](C#N)[C@@]1(C)NCNS1 | 13.3 ± 0.8 |
| C=C1SNCN1/C(N)=C/CC | 33.3 ± 0.8 |
| CCC#CNC1(C)NCNS1 | 38.6 ± 0.8 |
| CCCC(=N)C1(C)N=CNS1 | 44.8 ± 0.8 |

**C=C(C)COC(C)CC**

| product | barrier (kcal/mol) |
|---|---|
| C=C(C)CO.C=CCC | 69.8 ± 0.4 |
| C/C=C/C.C=C(C)CO | 71.4 ± 0.4 |
| C=COCC(=C)C.CC | 95.2 ± 2.0 |
| C=C(C)COC(C)(C)C | 130.2 ± 0.5 |

**C=C(N)OC(=O)OCN**

| product | barrier (kcal/mol) |
|---|---|
| C=C(N)OC(=O)O.C=N | 26.4 ± 0.6 |
| C=C=N.NCOC(=O)O | 38.1 ± 0.6 |
| NCOC(=O)CC(N)=O | 41.6 ± 0.6 |

**COc1noc(=O)n1Cl.CSC(C)N**

| product | barrier (kcal/mol) |
|---|---|
| CO/C(=N/O)N(Cl)C(=O)NC(C)SC | 37.4 ± 1.0 |
| CO/C(=N/OC(=O)NC(C)SC)NCl | 38.4 ± 1.0 |
| CO[C@]1(N[C@H](C)SC)NOC(=O)N1Cl | 44.0 ± 1.0 |
| CO.CSC(C)Nc1noc(=O)n1Cl | 44.5 ± 1.0 |
| CO/C(=N/OC(=O)NCl)NC(C)SC | 49.9 ± 1.0 |

**COC[C@H](C)[C@@H](C)[SiH3]**

| product | barrier (kcal/mol) |
|---|---|
| CO[SiH2]C(C)C(C)C | 76.6 ± 0.6 |
| CC(C)C(C)CO[SiH3] | 85.0 ± 0.8 |

**N#CN1C[BH-]1C1=CC[N+]#CC1**

| product | barrier (kcal/mol) |
|---|---|
| N=C=NCBC1=CCN=C=C1 | 20.0 ± 0.8 |
| N#C[N-]CBC1=CC[N+]#CC1 | 23.1 ± 2.1 |
| N=C=NC/[BH-]=C1/C=C[N+]#CC1 | 32.1 ± 0.8 |

**C=C(C)CC#COCOC**

| product | barrier (kcal/mol) |
|---|---|
| COCOC1=C2CC2(C)C1 | 59.6 ± 2.0 |
| C=C(C)/C=C\[C]OCOC | 64.5 ± 0.4 |
| C=C(C)C=C=COCOC | 87.9 ± 0.4 |
| C.C=C(C)CC#COC=O | 89.1 ± 2.0 |